[R]C(=C)C1CC1: calculated barriers against R (gas phase, electronic energies; closed-shell steps only; lowest routes found; ±4 kJ/mol)

R = 4-fluorophenyl: C=C(c1ccc(F)cc1)C1CC1 → C=CCC(=C)c1ccc(F)cc1

| R | barrier relative to R = H (kJ/mol) | reaction energy (kJ/mol) |
|---|---|---|
| silyl | -2 | -22 |
| 4-fluorophenyl | -2 | -22 |
| carbamoyl | -1 | -19 |
| aminomethyl | -1 | -24 |
| H | 0 | -18 |
| trifluoromethyl | 0 | -22 |
| fluoromethyl | +1 | -23 |
| hydroxymethyl | +2 | -24 |
| cyanomethyl | +3 | -20 |
| trifluoromethoxy | +4 | -23 |
| dimethylamino | +7 | -19 |
(R = H: 262 kJ/mol)